Calculated reactions, lowest barriers found (gas phase, electronic energies; reactants and products apart; closed-shell steps only; from a machine-learned potential)

product, reaction energy, barrier (kJ/mol)

From CCC(C)(C)CCNO
C=CNO.CCC(C)C	89 ± 3	458 ± 3
C=C(C)CC.CCNO	86 ± 3	462 ± 3

From CCC(=O)SC(F)=C=C=O
CC=C=O.O=C=CC(F)=S	39 ± 3	128 ± 3
CCC(=S)OC(=O)C#CF	109 ± 3	155 ± 3  ([3,3] sigmatropic shift)
CCC(=O)OC#CC(F)=S	52 ± 3	168 ± 3  ([1,5] shift of a group)
CCC(=O)SC#CC(=O)F	-42 ± 3	200 ± 3  ([1,3] shift of a group)

From C=C(O)C(Br)(CC)NOC
Br.C=C(O)/C(CC)=N\OC	5 ± 3	37 ± 3  (loss of hydrogen bromide)
CCC(Br)(NOC)C(C)=O	-58 ± 3	252 ± 3  ([1,3] hydrogen shift)
C=C1OC1(Br)NCC.CO	35 ± 3	280 ± 3  (loss of methanol)
C=C=O.CCC(Br)NOC	50 ± 3	399 ± 3  (loss of ketene)

From CC(C#N)(CO)CS
C=O.CC(=C=N)CS	194 ± 2	229 ± 2  (loss of formaldehyde)
C=S.CC(=C=N)CO	227 ± 2	243 ± 2
CC1(CO)[C]NSC1	170 ± 2	261 ± 2
CC1(CO)CSC1=N	30 ± 2	276 ± 2
CC1(CS)COC1=N	54 ± 2	334 ± 2
C=S.CC(C#N)CO	116 ± 2	356 ± 3
C=O.CC(C#N)CS	85 ± 2	400 ± 2  (loss of formaldehyde)

From C=CC#CC#N
N#CC1=C=CC1	276 ± 9	374 ± 9  (ring closure (ring of 4))
C=C=C=C=C=N	169 ± 2	410 ± 2  ([1,5] hydrogen shift)
N=C=C=C1C=C1	239 ± 2	465 ± 2
N#CC=C1C=C1	79 ± 2	482 ± 2

From C=NC(=N)Cl.ClC1=CCCO1
ClC1=NC[C@H]2CCO[C@@]2(Cl)N1	-212 ± 3	48 ± 3  ([4+2] cycloaddition)
ClC1=NC[C@]2(Cl)OCC[C@@H]2N1	-203 ± 3	91 ± 3  ([4+2] cycloaddition)
N=C=NCC1CCOC1(Cl)Cl	-127 ± 3	121 ± 3
N/C(Cl)=N\CC1C=C(Cl)OC1	-121 ± 3	156 ± 9  (addition)
C=N[C@](N)(Cl)[C@]1(Cl)C=CCO1	-89 ± 3	157 ± 3  (addition)